Computed reactions and their energies (gas phase, no zero-point energy; reactants and products apart; closed-shell steps only; from a machine-learned potential, ±0.7 kcal/mol)

Start: C=CCC(=N)N.NN1[C@H]2N[C@]21P
→ N=C(N)CCCP[C@@]12N[C@@H]1N2N: energy change -37.7 kcal/mol
→ C[C@H](CC(=N)N)N1[C@@H]2N(N)[C@@]21P: energy change -29.4 kcal/mol
→ N=C(N)CCCNN1[C@H]2N[C@]21P: energy change -27.4 kcal/mol
Start: C=N/C(C)=C(\C)[C@]1(C)S[Si@H]1C
→ C=C(/C(C)=N\C)[C@]1(C)S[Si@H]1C: energy change 0.7 kcal/mol
→ C=NC(=C)/C(C)=C(\C)[SiH](C)S: energy change -4.2 kcal/mol
→ CC1=NC[C@]1(C)[C@]1(C)S[Si@H]1C: energy change -1.3 kcal/mol
→ C=N/C(C)=C(\C)C1(C)[SH+][Si-]1C: energy change 36.8 kcal/mol
→ C=N/C(C)=C(\C)C(=S)[SiH](C)C: energy change 7.6 kcal/mol
→ CC1=NCC[C@H]1[C@]1(C)S[Si@H]1C: energy change -23.6 kcal/mol
Start: CCC1([SiH3])CNCO1
→ C=NCC(O)([SiH3])CC: energy change 7.9 kcal/mol
→ C=NC.CCC(=O)[SiH3]: energy change 23.4 kcal/mol
Start: CCC(F)(CO)CNC
→ C/C=C(\CO)CNC.F: energy change 20.1 kcal/mol
→ CC/C(=C\NC)CO.F: energy change 15.3 kcal/mol
→ C=O.CCC(F)CNC: energy change 23.5 kcal/mol
Start: C=CNP.NCCOC=O
→ NCCOC(O)C/C=N\P: energy change 2.9 kcal/mol
→ C=CN(P)C(O)OCCN: energy change 1.3 kcal/mol
→ CC(NP)NCCOC=O: energy change -18.2 kcal/mol
→ NCCOCOC/C=N\P: energy change 16.9 kcal/mol
Start: C[C@H]1C(F)=C2C[C@H]1O2
→ C[C@@H]1[C@H]2C[C@]1(F)[C]O2: energy change -28.5 kcal/mol
→ C=C=C(F)C(C)C=O: energy change -64.1 kcal/mol
→ C[C@@H]1[C@@H]2CC(=O)[C@@]21F: energy change -70.8 kcal/mol
Start: CC[C@H](C)S[C@](C)(Br)CBr
→ CC[C@H](C)[C@@](C)(CBr)SBr: energy change 0.1 kcal/mol
Start: C=C1N=CCC(O)=C1C
→ Cc1nccc(O)c1C: energy change -27.5 kcal/mol